Substituent effects on [R]C1=CC1 with isoprene ([4+2] cycloaddition), computed (gas phase, electronic energies; relative to separate molecules; lowest routes found; machine-learned potential)

R = trifluoromethoxy: C=CC(=C)C.FC(F)(F)OC1=CC1 → CC1=CC[C@H]2C[C@@]2(OC(F)(F)F)C1

barrier, reaction energy (kcal/mol)
- carboxy  10.5 ± 0.4  -75.6 ± 0.4
- trifluoromethoxy  15.1 ± 0.9  -75.3 ± 0.9
- carboxymethyl  15.0 ± 0.5  -70.9 ± 0.5
- hydroxymethyl  15.6 ± 0.4  -70.1 ± 0.4
- methyl  14.7 ± 0.4  -68.6 ± 0.4
- chloro  15.8 ± 0.6  -73.7 ± 0.6
- vinyl  13.9 ± 0.4  -65.5 ± 0.4
- 4-cyanophenyl  13.8 ± 1.1  -66.8 ± 1.1
- oxiranyl  12.0 ± 0.5  -71.1 ± 0.4